Computed reactions and their energies (gas phase, no zero-point energy; relative to separate molecules; ±0.4 kcal/mol)

reactant: C=C[C:3](OC)=[CH2:2].C[OH:1]
product: C=C[C:3](OC)([O:1]C)[CH3:2]
bonds: broken O1–H4; formed O1–C3, H4–C2
reaction energy: -17.1 kcal/mol

* * *

reactant: COC(C=[CH2:4])=[CH2:3].OC[C:1]#[CH:2]
product: COC1=C[CH2:4][C:1](CO)=[CH:2][CH2:3]1
bonds: formed C1–C4, C2–C3
reaction energy: -61.8 kcal/mol

reactant: C=C[C:4](OC)=[CH2:3].O[CH2:1]C#[CH:2]
product: C=C[C:4](OC)([CH:2]=C=[CH:1]O)[CH3:3]
bonds: broken C1–H5; formed C2–C4, H5–C3
reaction energy: -21.3 kcal/mol